Computed activation energies (gas phase, electronic energies; closed-shell steps only; from a machine-learned potential)

# CC#CC1=NNCC1
- CC#CC1=CC[NH2+][N-]1: barrier 60 ± 1 kcal/mol  (hydrogen shift)
- C=C=C=C1CCNN1: barrier 67 ± 1 kcal/mol  ([1,5] hydrogen shift)
- C=[NH+][N-]C(=C)C#CC: barrier 67 ± 1 kcal/mol  (ring opening)
- C=CC(C#CC)N=N: barrier 84 ± 1 kcal/mol
- C=C=C=C=NNCC: barrier 102 ± 1 kcal/mol

* * *

# ClCC1=NNCC1
- C=C1CCN=N1.Cl: barrier 40 ± 1 kcal/mol  (loss of hydrogen chloride)
- ClCC1=CC[NH2+][N-]1: barrier 60 ± 1 kcal/mol  (hydrogen shift)
- C=[NH+][N-]C(=C)CCl: barrier 66 ± 1 kcal/mol  (ring opening)
- ClC[C-]1CCN=[NH+]1: barrier 67 ± 1 kcal/mol  ([1,2] hydrogen shift)
- ClCC1=[NH+][N-]CC1: barrier 67 ± 1 kcal/mol  ([1,2] hydrogen shift)
- Cl/C=C1\CCNN1: barrier 76 ± 1 kcal/mol  ([1,3] hydrogen shift)
- C/C=C(/CCl)N=N: barrier 84 ± 1 kcal/mol
- C=CC(CCl)N=N: barrier 84 ± 1 kcal/mol

* * *

# COS(=O)(=O)c1cccc(CC#N)c1
- COS(=O)(=O)c1cccc(C2C=N2)c1: barrier 79 ± 2 kcal/mol

* * *

# CS(=O)(=O)COS(=O)(=O)c1ccccc1
- CS(=O)(O)=COS(=O)(=O)c1ccccc1: barrier 67 ± 1 kcal/mol